Lowest calculated barriers found (gas phase, no zero-point energy; reactants and products apart; closed-shell steps only)

product, barrier, reaction energy (kcal/mol)

# N[C@@H](O)[C@](O)(Br)C(=O)O
Br.NC(O)C(=O)C(=O)O	39 ± 1	15 ± 1  (loss of hydrogen bromide)
N.O=CC(O)(Br)C(=O)O	43 ± 1	13 ± 1  (loss of ammonia)
Br.NC(=O)C(O)C(=O)O	48 ± 1	-9 ± 1  (loss of hydrogen bromide)
Br.N/C(O)=C(/O)C(=O)O	49 ± 1	3 ± 1  (loss of hydrogen bromide)
O[C@@H]1NC(O)(O)[C@@]1(O)Br	57 ± 1	21 ± 1
N=CC(O)(Br)C(=O)O.O	61 ± 1	13 ± 1  (loss of water)
# COC(=C=C(O)Cl)CN
COC(=C=C=O)CN.Cl	27 ± 1	-3 ± 1  (loss of hydrogen chloride)
CO.NCC#CC(=O)Cl	40 ± 1	6 ± 1  (loss of methanol)
CO/C(=C/C(=O)Cl)CN	44 ± 1	-36 ± 1  ([1,3] hydrogen shift)
C=O.NCC#CC(O)Cl	54 ± 1	16 ± 1  (loss of formaldehyde)
C=N.COC#CC(O)Cl	65 ± 1	36 ± 1
# CC#CCOCC
C=C=CC.CC=O	47 ± 1	3 ± 1  (loss of acetaldehyde)
C=C.CC#CCO	71 ± 1	18 ± 1  (loss of ethylene)
C=C=C=C.CCO	71 ± 1	25 ± 1  (loss of ethanol)
# CCCC(C)(CO)OCNN
C=C(CO)CCC.NNCO	68 ± 1	18 ± 1
CCC/C(C)=C/O.NNCO	73 ± 1	13 ± 1
CCCC(C)CO.NNC=O	84 ± 1	-7 ± 1
C.CC/C=C(/CO)OCNN	100 ± 2	25 ± 1  (loss of methane)
C=O.CCCC(C)OCNN	109 ± 1	25 ± 1  (loss of formaldehyde)
# CC(=O)Nc1ccc(C(F)(F)F)cc1
C/C(O)=N\c1ccc(C(F)(F)F)cc1	43 ± 1	10 ± 1  ([1,3] hydrogen shift)
CC(=O)/N=C1\C=CC(C(F)(F)F)=CC1	83 ± 1	34 ± 1  ([1,3] hydrogen shift)
C.O=C=Nc1ccc(C(F)(F)F)cc1	84 ± 1	17 ± 1  (loss of methane)
# BCC1CC1=C.C#Cc1ccns1
C=C=C1SN=C[C@@H]1BC[C@@H]1CC1=C	30 ± 1	-15 ± 1  (addition)
BCC1=C(CC2(C#C)CC=NS2)C1	55 ± 1	9 ± 1  (addition)
# C=N[C@@](O)(S)C[C@@H]1C[C@H]1C
C=[NH+][C@@](O)([S-])C[C@@H]1C[C@H]1C	38 ± 1	16 ± 1  ([1,3] hydrogen shift)
C=NC(=S)C[C@@H]1C[C@H]1C.O	38 ± 1	8 ± 1  (loss of water)
C=NC(=O)C[C@@H]1C[C@H]1C.S	43 ± 1	5 ± 1  (loss of hydrogen sulfide)
# CC1CN1C(C)(F)F
[CH2-]/[N+](=C\C)C(C)(F)F	53 ± 1	29 ± 1  (ring opening)
C=C(F)N1CC1C.F	53 ± 1	28 ± 1  (loss of hydrogen fluoride)
C/C(F)=N/CC(C)F	61 ± 1	-10 ± 1
CC/C=N/C(C)(F)F	61 ± 2	-14 ± 1
C/C(F)=N/C(C)CF	64 ± 1	-9 ± 1
C=CCNC(C)(F)F	67 ± 1	-7 ± 1
C=C.C=NC(C)(F)F	84 ± 1	18 ± 1  (loss of ethylene)